Calculated barriers (gas phase, electronic energies; relative to separate molecules)

product, barrier (eV)

C1=CCC=C1.N#CCC1=CC1
N#CC[C@]12C[C@H]1[C@H]1C=C[C@@H]2C1	0.36 ± 0.03  ([4+2] cycloaddition)
N=C(CC1=CC1)C1C=CC=C1	1.50 ± 0.03  (addition)
C(=CC1=CC1)=NC1CC=CC1	1.80 ± 0.03  (addition)
N#CCC1=C[C@H]1[C@@H]1C=CCC1	2.30 ± 0.03  (addition)
C1=CCC=C1.COc1ccc(C2=CC2)cc1
COC1=C[C@H]2C(=C3C[C@H]3[C@H]3C=CC[C@H]32)C=C1	1.31 ± 0.03  ([4+2] cycloaddition)
C1=CCC=C1.NCC1=CC1
NC[C@]12C[C@H]1[C@H]1C=C[C@@H]2C1	0.44 ± 0.03  ([4+2] cycloaddition)
NC[C@H]1C[C@@H]1C1C=CC=C1	1.01 ± 0.03  (addition)
NCC1=C[C@H]2C=C[C@@H](C1)C2	2.16 ± 0.03
NCC1=C[C@H]1[C@@H]1C=CCC1	2.52 ± 0.09  (addition)
C1=C(C2CC2)C1.C1=CCC=C1
C1=C[C@@H]2C[C@H]1[C@]1(C3CC3)C[C@H]21	0.46 ± 0.02  ([4+2] cycloaddition)
C1=CC(C2(C3CC3)CC2)C=C1	1.04 ± 0.02  (addition)
C=[N+]=[N-].O=[N+]([O-])c1ccc(C2=CC2)cc1
O=[N+]([O-])C1=CC=C(C2=CC2)[C@H]2N=NC[C@@H]12	0.89 ± 0.05  ([3+2] cycloaddition)
O=[N+]([O-])[C@]12C=CC(C3=CC3)=C[C@H]1N=NC2	1.09 ± 0.05  ([3+2] cycloaddition)
CNC.ClC1=CC1
C[NH+](C)C1(Cl)[CH-]C1	0.65 ± 0.02  (addition)
C=C=CN(C)C.Cl	1.25 ± 0.02
CNC.COc1ccc(C2=CC2)cc1
COc1ccc(C2([NH+](C)C)[CH-]C2)cc1	1.04 ± 0.04  (addition)
C1=CC1.CNC
C[NH+](C)C1[CH-]C1	0.95 ± 0.02  (addition)
CNCC1CC1	1.93 ± 0.09  (addition)